Computed activation energies (gas phase, no zero-point energy; relative to separate molecules; machine-learned potential, ±4 kJ/mol)

Reactions of CC(=S)N1ON1C.COSC#N

| product | barrier (kJ/mol) |
|---|---|
| C=C(SC(=N)SOC)N1ON1C | 96 |